Substituent effects on [R]C(=O)C1CC1 ([1,3] hydrogen shift), computed (gas phase, electronic energies; closed-shell steps only; lowest routes found; from a machine-learned potential, ±0.5 kcal/mol)

R = fluoromethyl: O=C(CF)C1CC1 → OC(CF)=C1CC1

R,barrier / kcal/mol,reaction energy / kcal/mol
bromo,82,33
trifluoromethoxy,83,37
mercapto,76,32
trimethylsilyl,71,17
propargyl,76,24
4-fluorophenyl,74,22
cyano,76,19
vinyl,73,21
benzyl,75,24
formyl,78,14
fluoromethyl,76,23
methylthio,76,34
dihydroxyboryl,75,17
oxiranyl,77,22
chloromethyl,75,22
silyl,72,16
methyl,74,23
hydroxy,81,40
cyanomethyl,78,22
4-pyridyl,74,21
H,76,21
chloro,81,33
difluoromethyl,78,21
ethyl,74,24
carboxy,81,18
methoxy,80,40
methylsulfonyl,80,21
methoxycarbonyl,77,15
dimethylamino,71,36
trifluoromethyl,79,20
tert-butyl,75,23
amino,72,36
phenyl,74,22